Isomers, calculated energies in kcal/mol (gas phase, no zero-point energy; best shapes found; from a machine-learned potential, ±0.6 kcal/mol)

| isomer | energy |
|---|---|
| CCc1ccoc1SC | 0 |
| C#CC(CC)C(=O)SC | 22 |
| C#C/C(CC)=C(/O)SC | 37 |
| C#CC(CC)C(=S)OC | 37 |
| CCC1=C=COC1SC | 67 |
| CCC1(SC)C=C=CO1 | 70 |

---

| isomer | energy |
|---|---|
| N=C1CN=C(NO)C1=O | 0 |
| N=C1CN/C(=N/O)C1=O | 0 |
| N=C1CNC(N=O)=C1O | 14 |
| N#CCNC(=C=O)NO | 23 |
| N=CCNC(=C=O)N=O | 37 |

---

| isomer | energy |
|---|---|
| CCC1=NOC(C)CC1 | 0 |
| CCC1=NOCCCC1 | 7 |
| C[C@H]1CCCC[C@@H]1N=O | 8 |
| C[C@H]1[C@H](N=O)CC[C@H]1C | 13 |
| C=CCC/C(CC)=N/O | 13 |
| C=CCCC(CC)N=O | 31 |

---

| isomer | energy |
|---|---|
| NC(=O)CBCc1ccccc1 | 0 |
| N=C(O)CBCc1ccccc1 | 12 |
| NC(=O)[C@H]1BCC2=CCC=C[C@H]21 | 20 |

---

| isomer | energy |
|---|---|
| CN1C(=O)COC1=S | 0 |
| COC1=NC(=S)OC1 | 24 |
| COc1coc(S)n1 | 33 |
| COC(C=O)N=C=S | 37 |
| CO/C(=C/O)N=C=S | 41 |

---

| isomer | energy |
|---|---|
| C/N=C(\N)C1COCN1 | 0 |
| C=C(NCO)/C(N)=N/C | 1 |
| C/N=C(\N)C1CN1CO | 18 |

---

| isomer | energy |
|---|---|
| C/N=C/CC(C)=C(C)C | 0 |
| C=C(C/C=N/C)C(C)C | 1 |
| C/N=C\CC(C)=C(C)C | 4 |
| C=N[C@H]1C[C@@]1(C)C(C)C | 8 |

---

| isomer | energy |
|---|---|
| CBC1CCCC1 | 0 |
| CB/C=C/CCC | 8 |
| C=CCCCBC | 13 |
| CBCC1CCC1 | 18 |

---

| isomer | energy |
|---|---|
| C=C1CC(F)NO1 | 0 |
| C=C1CC(F)N1O | 14 |
| C#CCC(F)NO | 25 |

---

| isomer | energy |
|---|---|
| C=C(C)/C(CC(C)=O)=N/O | 0 |
| C=C(C)C(/C=C(/C)O)=N/O | 6 |
| C=C1C[C@](C)(O)C[C@H]1N=O | 18 |
| C=C1CC(N=O)C(C)(C)O1 | 20 |
| C=C(C)C(CC(C)=O)N=O | 21 |
| C=C1C[C@H](N=O)[C@H](C)CO1 | 24 |
| C=C(C)C(/C=C(\C)O)N=O | 33 |